Calculated reaction energies (gas phase, no zero-point energy; relative to separate molecules; products apart, ions in contact; closed-shell steps only)

product, reaction energy (kJ/mol)

C=C1NCC(C)C1=O
CC1=NCC(C)C1=O	-32 ± 2
C[C@]12C[C@H](CN1)C2=O	+83 ± 2
C=C(C=O)N/C=C/C	+64 ± 2
CC1=C([O-])C(C)C=[NH+]1	+76 ± 2
C=CNCC(C)=C=O	+108 ± 2
C=C1N2C[C@H](C)[C@@]12O	+231 ± 2
C=NC(=C)C(=O)CC	+74 ± 2

C=C(N)C(N)=O.C=CC(=C)C#N
C=C(N)C1(N)CC(C#N)=CCO1	-29 ± 4
C=CC(=C=N)CNC(=C)C(N)=O	+32 ± 4
C=CC(=C)/C=N/CC(=N)C(N)=O	-19 ± 4
C=C(N)C(=N)OC/C(C#N)=C/C	-4 ± 4

CSCC1C=C1OCCl
CSC/C=C\[C]OCCl	+34 ± 3
C=C/C=C(/OCCl)SC	-142 ± 3

CSC(C)(N)/C=C\Cl
CC(=N)/C=C\Cl.CS	+60 ± 2

BN1OC2=C(Cl)C1(C)OC2
BN1[C@@]2(C)OCC(=O)[C@@]12Cl	-441 ± 9

CC(O)(Br)C=C(N)N
C/C(O)=C\C(N)=[NH2+].[Br-]	-13 ± 3
C=C(Br)C=C(N)N.O	+77 ± 2